Lowest calculated barriers found (gas phase, no zero-point energy; products apart; from a machine-learned potential, ±3 kJ/mol)

Reactant: CC(=O)CCC(=O)C(=O)CN
Product: CC1(O)CC=C(C(=O)CN)O1
Barrier: 181 kJ/mol
Reaction energy: 17 kJ/mol

Reactant: CC(=O)CCC(=O)C(=O)CN
Product: CC1=CCC(O)(C(=O)CN)O1
Barrier: 189 kJ/mol
Reaction energy: 19 kJ/mol

Reactant: CC(=O)CCC(=O)C(=O)CN
Product: C=N.CC(=O)CCC(O)=C=O
Barrier: 255 kJ/mol
Reaction energy: 200 kJ/mol

Reactant: CC(=O)CCC(=O)C(=O)CN
Product: C=C(O)CCC(=O)C(=O)CN
Barrier: 302 kJ/mol
Reaction energy: 53 kJ/mol

Reactant: CC(=O)CCC(=O)C(=O)CN
Product: CC(=O)C/C=C(/O)C(=O)CN
Barrier: 305 kJ/mol
Reaction energy: 35 kJ/mol

Reactant: CC(=O)CCC(=O)C(=O)CN
Product: C=N.CC(=O)CCC=O.[C-]#[O+]
Barrier: 317 kJ/mol
Reaction energy: 124 kJ/mol

Reactant: O=C(CCO)C(=O)COc1ccccc1
Product: O=C1CCOC1(O)COc1ccccc1
Barrier: 172 kJ/mol
Reaction energy: -33 kJ/mol

Reactant: O=C(CCO)C(=O)COc1ccccc1
Product: C=CC(=O)C(=O)COc1ccccc1.O
Barrier: 230 kJ/mol
Reaction energy: 55 kJ/mol

Reactant: O=C(CCO)C(=O)COc1ccccc1
Product: C=C(OC1C=CC=CC1=O)C(=O)CCO
Barrier: 243 kJ/mol
Reaction energy: 122 kJ/mol

Reactant: O=C(CCO)C(=O)COc1ccccc1
Product: O=C(CCO)[C@]12COC3=C[C@H](C=C[C@H]31)O2
Barrier: 251 kJ/mol
Reaction energy: 228 kJ/mol

Reactant: CC(=O)C(=O)CC#N
Product: CC1(O)O/C1=C/C#N
Barrier: 194 kJ/mol
Reaction energy: 126 kJ/mol

Reactant: CC(=O)C(=O)CC#N
Product: C=C=NC(=O)C(C)=O
Barrier: 279 kJ/mol
Reaction energy: 98 kJ/mol

Reactant: CC(=O)C(=O)CC#N
Product: CC(=O)/C(O)=C/C#N
Barrier: 287 kJ/mol
Reaction energy: -6 kJ/mol

Reactant: CC(=O)C(=O)CC#N
Product: C=C(O)C(=O)CC#N
Barrier: 302 kJ/mol
Reaction energy: 21 kJ/mol

Reactant: CC(=O)C(=O)CC#N
Product: C=C1OC(=N)CC1=O
Barrier: 321 kJ/mol
Reaction energy: 18 kJ/mol

Reactant: CC(=O)C(=O)CC#N
Product: CC(=O)C(=O)C=C=N
Barrier: 338 kJ/mol
Reaction energy: 70 kJ/mol